Computed activation energies (gas phase, no zero-point energy; relative to separate molecules; closed-shell steps only; ±0.7 kcal/mol)

CSCSC(=O)CC=O

| product | barrier (kcal/mol) |
|---|---|
| C=C(O)SCSC.[C-]#[O+] | 47.1 |
| CSCS/C(O)=C/C=O | 60.4 |
| CSCSC(=O)/C=C/O | 61.7 |


C=CCc1ccc[nH]1.CNC

| product | barrier (kcal/mol) |
|---|---|
| C=CCC1=NCC=C1.CNC | 30.4 |
| CN(C)CCCc1ccc[nH]1 | 46.2 |
| CC(Cc1ccc[nH]1)N(C)C | 50.3 |


CN(C)[C@@](C)(C=S)[Si@@H](C)N

| product | barrier (kcal/mol) |
|---|---|
| C[NH+](C)[C@@](C)([C-]=S)[Si@@H](C)N | 56.1 |
| C=C(N(C)C)[SiH](C)N.C=S | 61.8 |
| C.CN(C)C(C)(C=S)[SiH]=N | 82.0 |


C[C@@]1(N=O)CCC[C@@H]1O

| product | barrier (kcal/mol) |
|---|---|
| C/C(CCCC=O)=N/O | 23.0 |
| C/C(CCCC=O)=[NH+]/[O-] | 40.5 |
| CC1(N=O)C=CCC1.O | 67.3 |
| C[C@@H]1CCC[C@]1(O)N=O | 83.1 |


FC(F)c1ccc[nH]1.c1ccncc1

| product | barrier (kcal/mol) |
|---|---|
| FC(F)C1=C[C@@H]2[C@@H]3C=C[C@@H](N=C3)[C@@H]2N1 | 41.2 |
| FC(F)=C1NC=C[C@@H]1[C@H]1C=CC=NC1 | 71.5 |


Brc1ccc[nH]1.C=CC=C

| product | barrier (kcal/mol) |
|---|---|
| C=C[C@@H]1C[C@@H]2C=C[C@@]1(Br)N2 | 26.5 |
| C=C[C@@H]1C[C@]2(Br)C=C[C@H]1N2 | 27.2 |
| C=C[C@@H](C)[C@@H]1C=CN=C1Br | 43.2 |
| C=C[C@@H](C)[C@@H]1C=NC(Br)=C1 | 44.0 |
| C=C[C@@H](C)[C@H]1C=CN=C1Br | 44.5 |
| C/C=C/CC1C=CN=C1Br | 50.5 |
| C=C=CCC1C=C(Br)NC1 | 58.5 |


COP(=O)(OC)OC[N+](=O)[O-]

| product | barrier (kcal/mol) |
|---|---|
| C=O.COP(=O)(OC)ON=O | 57.8 |
| COP(=O)(OC)OCON=O | 59.2 |
| COP(=O)(OC)O/C=[N+](\[O-])O | 67.4 |
| COP1(OC)(OCN=O)OO1 | 86.6 |


C=Cc1ccc[nH]1.C=P

| product | barrier (kcal/mol) |
|---|---|
| C=C[C@@]12C=C[C@@H](N1)PC2 | 12.2 |
| C=C[C@@]12C=C[C@@H](CP1)N2 | 12.7 |
| C=CC1=NC=CC1PC | 28.6 |
| C=C[C@@H]1C=C[C@@H](P=C)N1 | 41.9 |